Isomers by computed energy, kcal/mol (electronic energies, gas phase; best shapes found; ±0.5 kcal/mol)

N=C1CNCC1O < O/C=C1/CNCN1 < C=NC/C(N)=C/O
0.0, 7.8, 13.3

C=N[C@](O)(Cl)[C@@H](C)O < C/N=C(\OCl)C(C)O < C[C@@H](O)[C@]1(Cl)ON1C
0.0, 41.8, 44.5